Calculated relative energies of isomers, kcal/mol (gas phase, electronic energies; best shapes found; ±0.5 kcal/mol)

| isomer | energy |
|---|---|
| C/[NH+]=C(/C)CO | 0 |
| COCC(C)=[NH2+] | 1 |
| C/[O+]=C/C(C)N | 31 |
| C[OH+]CC(C)=N | 46 |

---

| isomer | energy |
|---|---|
| CNC(C(C)=O)=C(C)C | 0 |
| CNC1(C=O)CC1(C)C | 12 |
| CNC(=C=O)C(C)(C)C | 12 |